Computed reactions, easiest found (gas phase, electronic energies; relative to the pair in contact; products in contact; ±0.8 kcal/mol)

reactant: N=C=NCc1ccncc1.[Br-]
product: BrCc1ccncc1.N#C[NH-]
reaction energy: 21.4 kcal/mol
barrier: 33.3 kcal/mol